[1,5] shift of a group, calculated (gas phase, no zero-point energy; closed-shell steps only)

(reaction energy, barrier; kcal/mol)
N[SiH2]C1=C=NC=C1C[SiH3] | N[SiH2]C1=C=C(C[SiH3])C=N1 | 8.4 ± 2.2 | 37.8 ± 0.7
C=C(C)C(O)=C1CC1 | C=C1CCC(C)=C1O | -35.9 ± 0.3 | 39.8 ± 2.0
FC1=CCC(Br)=C=C1Br | FC1=C(Br)C#CCC1Br | 16.6 ± 0.6 | 43.8 ± 0.7
C#C/C(=C\CCl)CC | C=CC(=C=CCl)CC | 1.1 ± 0.6 | 46.6 ± 0.6
C=NC#CC1(C=S)COCS1 | S=CC1=C=C=NCSCOC1 | -0.7 ± 0.8 | 48.4 ± 0.8
N[SiH2]C1=C=NC=C1C[SiH3] | C=C1C=NC([SiH3])=C1[SiH2]N | -60.6 ± 0.7 | 50.7 ± 0.7
C=C/C(C#CSN)=C/F | C=CC(=C=C=S)C(N)F | -17.1 ± 0.6 | 54.7 ± 0.6
C#CC(=C=O)C#CN(C)N | C#CC(=C=C=NC)C(N)=O | -45.2 ± 0.7 | 56.6 ± 2.1
C/C=C/C#CC(C)(C)S | CC(C)=C=C=CC(C)S | 6.9 ± 0.6 | 58.3 ± 0.6
CS/C(OC(C)=S)=C(/C)C#N | CN=C=C(C)C(=S)OC(C)=S | 20.3 ± 0.8 | 71.4 ± 0.9
C#CC1(C=C)C=CC(=C)S1 | C#Cc1ccc(CC=C)s1 | -20.0 ± 0.7 | 79.5 ± 2.1
C#CC#CC1=C(C)CC1=C | C=C1C=C=C=C=C=C(C)C1 | 42.5 ± 0.4 | 98.8 ± 2.0